Calculated reactions and barriers (electronic energies, gas phase; products apart; ±0.6 kcal/mol)

C[C@H](F)[C@@:1](C[SiH3])([CH3:2])[CH2:3]C=[S:4]>>C(=[CH2:3])[SH:4].CC(F)[C:1](C[SiH3])=[CH2:2]
broken C1–C3, C2–H5; formed S4–H5
barrier 49.8 kcal/mol, ΔE 24.5 kcal/mol

C[C@H](F)[C@](C)(C[SiH3])[CH2:1]C=[S:2]>>C[C@H](F)[C@](C)(C[SiH3])/[CH:1]=C/[SH:2]
broken C1–H3; formed S2–H3
barrier 60.7 kcal/mol, ΔE -0.6 kcal/mol

C[C@@](C[SiH3])(CC=S)[C@H:2]([CH3:1])[F:3]>>CC(C[SiH3])(CC=S)[CH:2]=[CH2:1].[FH:3]
broken C1–H4, C2–F3; formed F3–H4
barrier 62.4 kcal/mol, ΔE 15.4 kcal/mol

C[C@](CC=S)(C[SiH3:3])[C@H:1](C)[F:2]>>CC(CC=S)(C[SiH2:3][F:2])[CH2:1]C
broken C1–F2, Si3–H4; formed C1–H4, F2–Si3
barrier 66.8 kcal/mol, ΔE -48.4 kcal/mol

---

C#CC/C(=C/[CH3:1])[PH:2][NH2:3]>>C#CCC(C=[CH2:1])=[PH:2].[NH3:3]
broken C1–H4, P2–N3; formed N3–H4
barrier 50.0 kcal/mol, ΔE 25.3 kcal/mol

C#CC/C(=[CH:1]/C)[PH:2]N>>C#CC/C([CH2:1]C)=[P:2]\N
broken P2–H3; formed C1–H3
barrier 53.4 kcal/mol, ΔE -4.4 kcal/mol

NP/[C:3](=C\[CH3:4])C[C:2]#[CH:1]>>NP[C:3]1(C=[CH2:4])C[C:2]1=[CH2:1]
broken C4–H5; formed C1–H5, C2–C3
barrier 56.1 kcal/mol, ΔE 2.7 kcal/mol

C/[CH:4]=C(\PN)[CH2:3][C:2]#[CH:1]>>C[CH:4]1C(PN)=[CH:3][CH:2]=[CH:1]1
broken C3–H5; formed C1–C4, C2–H5
barrier 69.5 kcal/mol, ΔE -35.3 kcal/mol